Hydrogen shift, calculated barrier and reaction energy (gas phase, no zero-point energy; closed-shell steps only; from a machine-learned potential)

(barrier, reaction energy; kJ/mol)
CCC1(C)OPC[SiH2]1 | CCC1(C)[OH+]PC[SiH-]1 | 318 ± 2 | +258 ± 2
CC(C#N)/N=[S+]\[C-]1CCC(F)=N1 | C[C@H](C#N)/N=[S+]\[C@@H]1CC=C(F)[N-]1 | 320 ± 9 | +122 ± 9
CCC1(C)N=NCCN1 | CCC1(C)[N-]NCC=[NH+]1 | 266 ± 3 | +164 ± 3
O=C(O)C1=NCCNC1 | [O-]/C(O)=C1\C[NH+]=CCN1 | 263 ± 3 | +152 ± 3
CC1CCNCN1C | CC1[CH-]CNC[NH+]1C | 320 ± 2 | +280 ± 2
CN1C=C(C#N)OC1 | C[N+]1=COC(C#N)[CH-]1 | 262 ± 3 | +136 ± 2